Isomers, calculated energies in kJ/mol (gas phase, electronic energies; best shapes found)

| isomer | energy |
|---|---|
| Cc1nncn1C | 0 |
| C=C1N=NCN1C | 143 ± 2 |
| C=C1[N-]NC=[N+]1C | 175 ± 2 |
| C=C1[N-]NC[N+]1=C | 346 ± 9 |

| isomer | energy |
|---|---|
| C=C1CC(=O)C=C=N1 | 0 |
| C=C1C=C([O-])CC#[N+]1 | 63 ± 9 |
| C=C1C=C([O-])C=C=[NH+]1 | 65 ± 9 |

| isomer | energy |
|---|---|
| C[C@H]1O[C@H](S)[C@](N)(Cl)N[C@H]1N | 0 |
| C[C@H](C=N)O[C@H](S)C(N)(N)Cl | 49 ± 3 |
| C[C@@H](O)[C@H](N)N[C@@](N)(Cl)C=S | 58 ± 3 |

| isomer | energy |
|---|---|
| C[C@H]1CCC[C@@H]1N(C)O | 0 |
| CCC(C)/C(C)=[N+](\C)[O-] | 39 ± 3 |
| C=C(C(C)CC)N(C)O | 60 ± 3 |
| CC[C@H](C)[C@@]1(C)ON1C | 64 ± 3 |

| isomer | energy |
|---|---|
| CNCC1=CCCC1C | 0 |
| C/C=C/C(=C\C)CNC | 58 ± 3 |
| C=C/C(=C\CC)CNC | 68 ± 3 |
| CC[CH-]C1=CC[NH+](C)C1 | 252 ± 3 |

| isomer | energy |
|---|---|
| C[C@H]1CSN[C@H](Br)[C@@H]1C=O | 0 |
| C[C@H]1CSN[C@H](Br)/C1=C\O | 32 ± 3 |
| C[C@@H](C=S)[C@@H](C=O)[C@H](N)Br | 41 ± 3 |
| CC(/C=C\O)CS/N=C/Br | 91 ± 3 |
| C=CCSNC(Br)/C=C/O | 105 ± 3 |

| isomer | energy |
|---|---|
| C=N[C@](C)(O)[C@H](C)Br | 0 |
| C/C(=N\CO)C(C)Br | 7 ± 2 |
| C=N[C@@](C)(Br)[C@@H](C)O | 9 ± 2 |

| isomer | energy |
|---|---|
| O=C1C=C(Cl)CS1 | 0 |
| O=C=CCC(=S)Cl | 130 ± 2 |
| O=C1S[C@]2(Cl)C[C@H]12 | 135 ± 2 |
| O=C=CC1(Cl)CS1 | 147 ± 2 |
| OC1=C2CC2(Cl)S1 | 367 ± 2 |

| isomer | energy |
|---|---|
| C[C@H](Br)[C@](C)(F)N(N)S | 0 |
| CC(C)C(F)(Br)N(N)S | 8 ± 3 |
| CC(C)C(F)(Br)N([NH3+])[S-] | 98 ± 3 |

| isomer | energy |
|---|---|
| C=C(C(=S)Br)C(O)C#N | 0 |
| C[C@]1(C(=S)Br)O[C@H]1C#N | 47 ± 3 |
| CC(/[O+]=C\C#N)=C(\[S-])Br | 145 ± 9 |
| C#C/N=[S+]\C(Br)=C(/C)[O-] | 217 ± 3 |